Isomers by computed energy, kcal/mol (electronic energies, gas phase; best shapes found; machine-learned potential, ±0.5 kcal/mol)

CNC1(ON)CCCC1=O  0
CCCC(=O)/C(=N/C)ON  9
CN1[C@@]2(O)CCC[C@@]12ON  26

C1CS[SiH2]1  0
C=CS[SiH3]  14
[SiH3]CC=S  24
[SiH3]/C=C/S  25
[SiH3]/C=C\S  27
SC1C[SiH2]1  36

C=C=CC(Cl)(C#N)C=O  0
C#CCN=C=C(Cl)C=O  24
C#C/C=N\[C]/C(Cl)=C\O  40
OC1C=C=CN=C=C1Cl  48

CC1CO/C1=C\Br  0
CC(=C=CBr)CO  6
CC1C=[O+][C-]1CBr  46

FCC1=CC(=S)CC1  0
F/C=C1\C=C(S)CC1  6
FCC1=CC(S)=CC1  6
FCC1=CCC(S)=C1  6
F[C@@H]1[C@H]2CCC(=S)[C@@H]12  14
C/C=C(\C=C=S)CF  25
C=C(/C=C1\CS1)CF  30
FCC1=C=C(S)CC1  62

NCC1CS1  0
NCCC=S  3
NC/C=C/S  4
N[C@@H]1C[C@H]1S  9
NSC1CC1  14

CCC(O)C(=O)F  0
CC/C(O)=C(\O)F  23
CC[C@@H]1O[C@@]1(O)F  26

CCS(=O)[O-]  0
C/C=S(/[O-])O  38
C/C=S(\[O-])O  41

CC(=S)c1ccco1  0
C=C(S)c1ccco1  7
C=C1SC12C=CCO2  32
CC1=C2OC=CC2S1  39

O=CCS  0
OC1CS1  7
O/C=C/S  8
OCC=S  8
C=CSO  18
SC1CO1  24
[OH+]=CC[S-]  56